Computed reactions and their energies (gas phase, electronic energies; reactants and products apart; ±0.03 eV)

CN(S)OC=S.OC1=C(O)NC1
- CN(S)O[C@H](S)[C@]1(O)NCC1=O: energy change -1.47 eV  (addition)
- CN(S)O[C@H](S)[C@]1(O)NC=C1O: energy change -0.84 eV  (addition)
CC/C(=C\O)OC(C)N
- CC=N.CCC(=O)CO: energy change 0.06 eV
- C=CN.CCC(=O)CO: energy change 0.19 eV
- CC/C(O)=C\O.CC=N: energy change 0.72 eV
- C/C=C(\C=O)OC(C)N.[H][H]: energy change 1.09 eV  (loss of hydrogen)
- C=CO/C(=C/O)CC.N: energy change 0.95 eV  (loss of ammonia)
- C.CC/C(=C\O)OC=N: energy change 0.57 eV  (loss of methane)
NCOC(F)C(F)=S
- NCF.O=CC(F)=S: energy change 0.43 eV
- F/C=C(\F)S.NC=O: energy change 0.42 eV
- NCO/C(F)=C(/F)S: energy change 0.66 eV  ([1,3] hydrogen shift)
- F.NCOC(F)=C=S: energy change 1.51 eV  (loss of hydrogen fluoride)